Loss of hydrogen, calculated (electronic energies, gas phase; products apart; closed-shell steps only; from a machine-learned potential, ±2 kJ/mol)

(barrier, reaction energy; kJ/mol)
CC(C)=C(N)OP>>C=C(C)C(=N)OP.[H][H]  268  +97
CCC(C)(C)/N=C/N(O)[SiH3]>>CCC(C)(C)/N=C/N1O[SiH2]1.[H][H]  269  +115
N/C=C(/N)CCl>>N=C/C(N)=C\Cl.[H][H]  301  +119
CC(S)C(=N)N(C)C>>CC(=S)C(=N)N(C)C.[H][H]  356  +132
CN1CNPC1>>CN1C=PNC1.[H][H]  382  +114
OCC[NH2+][B-](F)(F)F>>O=CC[NH2+][B-](F)(F)F.[H][H]  409  +119